Isomers, calculated energies in eV (electronic energies, gas phase; best shapes found; machine-learned potential, ±0.03 eV)

| isomer | energy |
|---|---|
| CC[N+]1=CCC([O-])=C1C | 0.00 |
| C=C1C(=O)C(C)N1CC | 0.16 |
| C=CN(CC)C(C)=C=O | 0.62 |
| CC#COC/C=N\CC | 1.97 |

---

| isomer | energy |
|---|---|
| CC(=O)CC(O)CO | 0.00 |
| C=C[C@@H](O)[C@@H](O)CO | 0.84 |
| C[C@@H]1O[C@H]1[C@@H](O)CO | 1.16 |